Easiest reactions found, calculated (gas phase, electronic energies; relative to separate molecules; closed-shell steps only; ±0.8 kcal/mol)

CC(C)=NSN.CC(O)ONN
  CC(O)ONNC(C)(C)NSN   barrier 48.3 kcal/mol   ΔE = -13.8 kcal/mol  (addition)